Loss of ammonia, calculated reaction energy (gas phase, no zero-point energy; reactants and products apart; closed-shell steps only; ±3 kJ/mol)

reaction energy in kJ/mol
C=COC(N)O.NC#CC(O)O | C=COC=O.N.N=C=CC(O)O | -45
N#CC(N)(O)/N=C/N | N.N#CC(=O)/N=C/N | 15
C=CC(N)(O)N1CO1 | C=CC(=O)N1CO1.N | 32
B/C=C/CC(C)(N)O | B/C=C/CC(C)=O.N | 38
N=C(C(=O)C(N)(O)F)C(F)=S | N.N=C(C(=O)C(=O)F)C(F)=S | 56
CC[C@@](O)(Cl)[C@H](N)O | CCC(O)(Cl)C=O.N | 64
CSC(CC[SiH3])C(=N)CCN | C=CC(=N)C(CC[SiH3])SC.N | 62
CC(C)=C=CN | C#CC(=C)C.N | 71
NC[C@@H]1CC(=C=O)[C@H]1F | C=C1CC(=C=O)C1F.N | 73
CNCOC(CN)SC | C=C(OCNC)SC.N | 60
C/N=C(\Cl)C(=O)C(C)(N)OC | C=C(OC)C(=O)/C(Cl)=N/C.N | 75
C[C@@](N)(Cl)[C@](O)(F)C(=O)CS | C=C(Cl)C(O)(F)C(=O)CS.N | 99